Computed reactions, easiest found (electronic energies, gas phase; products apart; closed-shell steps only; machine-learned potential, ±0.3 kcal/mol)

product, barrier, reaction energy (kcal/mol)

CC1CC(O)=C(O)C1
C[C@@H]1CC(=O)[C@H](O)C1	60.5	-10.3
CC1CC(=O)C(=O)C1.[H][H]	70.7	19.1  (loss of hydrogen)